Loss of hydrogen sulfide, calculated (gas phase, electronic energies; products apart; closed-shell steps only; machine-learned potential)

(barrier, reaction energy; kcal/mol)
- CCN(S)/C=C(/C)N → CC/N=C/C(C)=N.S: 25.8 ± 0.6, 1.3 ± 0.6
- CCN(S)/C=C(/C)N → CC/N=C\C(C)=N.S: 36.8 ± 0.6, 8.9 ± 0.6
- C/C=C/C(=C\OS)CC → CC=C=C(C=O)CC.S: 38.5 ± 2.1, 1.1 ± 0.6
- CO/C=C\NCS → C=N/C=C\OC.S: 44.0 ± 0.5, 17.7 ± 0.5
- CC/C(C)=N/C(C)S → C=C(CC)/N=C/C.S: 47.4 ± 0.6, 20.0 ± 0.6
- B[C@](CO)(/N=C\F)[C@@H](O)S → BC(C=O)(CO)/N=C\F.S: 49.1 ± 0.7, 11.8 ± 0.7
- C[C@@H]([C@@H](O)CCl)[C@H](O)S → C[C@H](C=O)[C@@H](O)CCl.S: 50.4 ± 0.6, 12.5 ± 0.6
- NC(S)=C=CCO → N=C=C=CCO.S: 50.8 ± 0.5, 25.8 ± 0.5
- CC(O)/C(C[SiH3])=C(\Cl)CS → C=C(Cl)/C(=C/[SiH3])C(C)O.S: 53.1 ± 0.7, 20.1 ± 0.7
- C/N=C(\CS)C(C)(C)C(C)=O → C=NC(=C)C(C)(C)C(C)=O.S: 58.3 ± 0.8, 21.8 ± 0.8
- N[C@H]1CC[C@@](P)(S)C1=O → NC1CCC(=P)C1=O.S: 59.6 ± 0.6, 18.6 ± 0.6
- CC(CS)OP(C)SS → C=C(C)OP(C)SS.S: 83.0 ± 0.6, 19.4 ± 0.6